Computed reactant, transition state and product (gas phase, no zero-point energy; machine-learned potential, ±0.6 kcal/mol)

N#CN1C(=S)[C@H]2C[C@H]21 → N#C/N=C\CC=C=S

Reactant (Å):
N 2.82 1.59 0.03
C 1.72 1.26 -0.16
N 0.44 0.92 -0.38
C -0.03 -0.04 -1.31
S 0.50 -0.44 -2.77
C -1.10 -0.48 -0.36
C -0.41 -0.90 0.94
C -0.56 0.54 0.63
H -2.11 -0.74 -0.60
H -1.09 -1.29 1.69
H 0.57 -1.35 0.90
H -1.08 1.30 1.20

Transition state (Å), 32.7 kcal/mol above it:
N 2.89 0.57 0.28
C 1.79 0.86 0.05
N 0.54 1.26 -0.28
C -0.23 -0.11 -1.44
S -0.16 0.13 -2.99
C -0.84 -0.79 -0.40
C -0.36 -0.56 1.03
C -0.46 0.81 0.53
H -1.67 -1.44 -0.61
H -1.12 -0.87 1.74
H 0.64 -0.90 1.27
H -1.36 1.41 0.63

Product (Å), at -8.4 kcal/mol:
N 2.99 0.68 0.40
C 1.91 1.12 0.41
N 0.72 1.75 0.39
C -0.63 -0.68 -1.72
S -0.22 -0.14 -3.12
C -0.95 -1.10 -0.51
C -0.41 -0.44 0.74
C -0.34 1.04 0.56
H -1.59 -1.96 -0.43
H -1.10 -0.65 1.56
H 0.57 -0.84 1.01
H -1.28 1.58 0.50

Bond lengths, start to saddle to product (Å; atoms in order): N3–C4 1.42, 1.95, 3.48; C6–C8 1.52, 1.89, 2.47


C/C=C(/F)C1=C(N)C1 → CC/C(F)=C1/CC1=N ([1,5] hydrogen shift)

Reactant (Å):
C -0.48 -0.01 -2.16
C -0.62 1.28 -1.42
C -0.44 1.40 -0.11
F -0.63 2.61 0.47
C -0.05 0.39 0.83
C 0.46 -0.77 1.13
N 0.97 -1.98 0.77
C -0.04 0.00 2.29
H 0.39 -0.00 -2.81
H -1.35 -0.18 -2.80
H -0.40 -0.85 -1.48
H -0.89 2.18 -1.97
H 1.42 -2.02 -0.13
H 1.48 -2.46 1.49
H -0.97 -0.30 2.77
H 0.68 0.47 2.96

Transition state (Å), 35.8 kcal/mol above it:
C -0.48 -0.42 -2.03
C 0.13 0.69 -1.19
C -0.50 1.09 -0.00
F -0.45 2.39 0.34
C -0.86 0.17 0.96
C 0.11 -0.78 1.17
N 1.09 -1.16 0.40
C -0.39 -0.06 2.38
H 0.28 -0.87 -2.67
H -1.27 -0.02 -2.67
H -0.90 -1.20 -1.40
H 0.56 1.51 -1.75
H 1.03 -0.20 -0.51
H 1.95 -1.41 0.88
H -1.06 -0.61 3.03
H 0.25 0.66 2.88

Product (Å), at -2.6 kcal/mol:
C -0.98 0.20 -2.38
C 0.16 0.62 -1.44
C -0.30 0.78 -0.04
F -1.22 1.76 0.11
C 0.08 0.09 1.01
C 0.87 -0.94 1.56
N 1.72 -1.86 1.35
C -0.02 -0.17 2.49
H -0.62 0.14 -3.40
H -1.79 0.93 -2.35
H -1.38 -0.77 -2.10
H 0.58 1.56 -1.78
H 0.95 -0.13 -1.44
H 1.94 -2.33 2.22
H -0.92 -0.65 2.87
H 0.43 0.55 3.16

Changing bonds at start, saddle and product (Å; atoms numbered as listed): N7–H13 1.01, 1.33, 3.37; C2–H13 4.09, 1.43, 1.09